Calculated barriers (gas phase, no zero-point energy; relative to separate molecules)

C[C@H]1[C@@]2(Br)SN=C[C@@]12F
→ C=CC1(Br)SNC=C1F: activation energy 2.15 ± 0.03 eV
→ CC1=C2C=NSC12Br.F: activation energy 3.51 ± 0.03 eV  (loss of hydrogen fluoride)

C=CCON=S
→ C=CCSN=O: activation energy 1.29 ± 0.02 eV  ([3,3] sigmatropic shift)
→ C=CCOS#N: activation energy 1.65 ± 0.09 eV  ([1,2] shift of a group)
→ C=CC=O.N=S: activation energy 1.66 ± 0.02 eV
→ O=NSC1CC1: activation energy 2.05 ± 0.09 eV

O=C1CNCN=C1Br
→ [O-]C1(Br)C#[N+]CNC1: activation energy 1.83 ± 0.02 eV  ([1,2] shift of a group)
→ C=NCC(=O)C(=N)Br: activation energy 2.58 ± 0.02 eV
→ OC12CN1CN=C2Br: activation energy 2.93 ± 0.02 eV
→ OC1=C(Br)N=CNC1: activation energy 2.99 ± 0.02 eV  ([1,5] hydrogen shift)
→ O=C1C=NCNC1Br: activation energy 3.07 ± 0.02 eV
→ OC1=CNCN=C1Br: activation energy 3.17 ± 0.02 eV  ([1,3] hydrogen shift)
→ C=C(O)/C(Br)=N\C=N: activation energy 3.75 ± 0.02 eV
→ C=NC/N=C(/Br)C=O: activation energy 3.84 ± 0.09 eV
→ C=NC(Br)C(=O)C=N: activation energy 4.13 ± 0.03 eV

N=C1C=C=NC1.N=NC1=CCN1
→ N=NC1=[NH+]CC1C1=NCC([NH-])=C1: activation energy -0.01 ± 0.09 eV  (addition)
→ N=N[C@]1(N[C@H]2C=C=NC2)C=CN1: activation energy 2.34 ± 0.09 eV  (addition)

C[C@H](N)[C@@H]([SiH3])P
→ C/C=C/P.N[SiH3]: activation energy 1.82 ± 0.02 eV
→ C/C=C(/[SiH3])P.N: activation energy 2.47 ± 0.02 eV  (loss of ammonia)
→ CC(N)C=P.[SiH4]: activation energy 3.04 ± 0.02 eV
→ C=CC([SiH3])P.N: activation energy 3.22 ± 0.02 eV  (loss of ammonia)
→ CC=N.[SiH3]CP: activation energy 4.03 ± 0.02 eV

C/C=C/C(SC)/C(C)=C/C
→ C/C=C(C)/C=C/CC.C=S: activation energy 1.84 ± 0.03 eV
→ C=C1[C@H](C)[C@H](C)C[C@@H]1SC: activation energy 2.91 ± 0.09 eV
→ CSC1=C(C)[C@H](C)[C@H](C)C1: activation energy 3.20 ± 0.03 eV